Isomers, calculated energies in kJ/mol (electronic energies, gas phase; best shapes found)

| isomer | energy |
|---|---|
| ClC1=CC2C=CC=C2C=C1 | 0 |
| C#CCc1ccc(Cl)cc1 | 14 ± 3 |
| C#C/C=C1/C=CC(Cl)=CC1 | 115 ± 3 |
| C#C[C@H]1[C@@H]2C=C(Cl)C=C[C@H]12 | 158 ± 3 |
| C=C=CC1C=C=CC=C1Cl | 334 ± 3 |

| isomer | energy |
|---|---|
| CC#C/C=C1\CCC(=O)O1 | 0 |
| CC#CC#CCCC(=O)O | 80 ± 2 |
| CC#C/C=C1\CC1C(=O)O | 113 ± 2 |
| CC=C=C=C1CC1C(=O)O | 156 ± 2 |
| CC#CC1=C=CCC(O)O1 | 277 ± 2 |

| isomer | energy |
|---|---|
| CCOC1=C(C)SC1 | 0 |
| C=CC1(OCC)CS1 | 3 ± 2 |
| C=C=C(CS)OCC | 65 ± 2 |
| C=C[C-](CS)/[O+]=C/C | 183 ± 9 |

| isomer | energy |
|---|---|
| C=C([C@@H](C)O)[C@H](C=O)CC | 0 |
| CCC1=C(C(C)O)COC1 | 6 ± 2 |
| C=C(/C(=C\O)CC)C(C)O | 7 ± 2 |
| C=C(/C(=C/O)CC)C(C)O | 22 ± 2 |